[1,3] shift of a group, calculated barrier and reaction energy (gas phase, electronic energies; closed-shell steps only; machine-learned potential)

(barrier, reaction energy; kJ/mol)
- CCc1cc(=O)[nH][nH]1 → CCC(=N)C1NC1=O: 283 ± 9, 105 ± 2
- C/C=C1/CC(Cl)=CO1 → C/C=C1/CC1(Cl)C=O: 286 ± 3, 81 ± 2
- CC(N[BH2-]O)=[N+](C)C → C/N=C(\C)[NH+](C)[BH2-]O: 328 ± 2, 32 ± 2
- C#CC(F)(C#CSO)C=C → C#CC(F)(C=C)C(O)=C=S: 228 ± 3, -84 ± 3
- C=CC1(Cl)OC=C(C)CS1 → C/C1=C/O/C(Cl)=C\CSC1: 261 ± 9, 16 ± 3
- CSC1C=[O+][BH2-]CC1 → BO[C@H]1CC[C@H]1SC: 144 ± 2, -43 ± 2
- C[SiH2]CC=O → C=CO[SiH2]C: 134 ± 2, -51 ± 1
- CC1=C2NCC1CO2 → C[C@]12C[C@H]1CNC2=O: 76 ± 9, -443 ± 9
- C[BH2-][S+]=C=NC[SiH3] → BS/C(C)=N/C[SiH3]: 152 ± 2, -71 ± 2
- C=C([SiH3])C(=O)O → C=C=C(O)O[SiH3]: 180 ± 2, 99 ± 2
- CC1=C2NSN=C=NC12F → CC1=C2N=C=NSNC12F: 192 ± 3, 7 ± 3
- NC(F)C/C(=C\F)OC1CC1 → N[C@H](F)CC(=O)[C@@H](F)C1CC1: 341 ± 4, -105 ± 3
- CN1C=CCC1CCl → C/N=C/[C@H]1C[C@H]1CCl: 287 ± 9, 56 ± 2
- S=C(Cl)C1CC1 → ClC1=CCCS1: 197 ± 9, -67 ± 2
- C[C@]1(C#CC#N)OC[C@H]1Cl → CC1=C=C(C#N)OCC1Cl: 264 ± 3, 22 ± 3